[R]CS(N)(=O)=O (loss of ammonia): computed barriers for 19 substituents R (gas phase, electronic energies; products apart; closed-shell steps only; lowest routes found; ±2 kJ/mol)

R = difluoromethyl: NS(=O)(=O)CC(F)F → N.O=S(=O)=CC(F)F

| R | barrier (kJ/mol) | reaction energy (kJ/mol) |
|---|---|---|
| difluoromethyl | 262 | 179 |
| carboxymethyl | 277 | 180 |
| cyclobutyl | 282 | 174 |
| 2-hydroxyethyl | 272 | 171 |
| methoxymethyl | 268 | 173 |
| dimethylamino | 277 | 146 |
| isopropyl | 277 | 173 |
| hydroxymethyl | 276 | 181 |
| phenoxy | 279 | 201 |
| isopropenyl | 275 | 162 |
| chloromethyl | 265 | 175 |
| oxiranyl | 271 | 176 |
| cyclopropyl | 281 | 173 |
| hydroxy | 296 | 189 |
| aminomethyl | 271 | 174 |
| dimethylphosphino | 259 | 165 |
| methoxy | 275 | 226 |
| 4-aminophenyl | 278 | 164 |
| dihydroxyboryl | 262 | 143 |